Computed barriers for different R in [R]CS with silane (electronic energies, gas phase; reactants and products apart; lowest routes found)

R = trimethylsilyl: C[Si](C)(C)CS.[SiH4] → C[Si](C)(C)CS[SiH3].[H][H]

barrier, reaction energy (kcal/mol)
- amino  39.9 ± 0.3  -8.4 ± 0.3
- methylsulfonyl  47.5 ± 0.5  -9.2 ± 0.5
- chloro  47.6 ± 0.3  -8.7 ± 0.3
- trimethylsilyl  48.5 ± 0.5  -9.5 ± 0.5
- H  48.9 ± 0.3  -8.8 ± 0.2
- trifluoromethyl  49.0 ± 0.5  -8.2 ± 0.5
- fluoro  49.4 ± 0.3  -8.1 ± 0.3
- methylthio  49.4 ± 0.4  -9.6 ± 0.3
- isopropyl  49.8 ± 0.5  -8.9 ± 0.4
- 2-oxopropyl  50.1 ± 0.5  -8.5 ± 0.5
- tert-butyl  50.2 ± 0.5  -8.7 ± 0.5
- oxiranyl  50.3 ± 0.4  -8.9 ± 0.4
- hydroxy  50.4 ± 0.3  -8.7 ± 0.3
- difluoromethyl  50.5 ± 0.5  -8.2 ± 0.4
- methoxy  50.7 ± 0.4  -9.2 ± 0.3
- chloromethyl  50.9 ± 0.4  -8.5 ± 0.3
- carboxymethyl  53.3 ± 0.5  -7.5 ± 0.5